Calculated reactions, lowest barriers found (gas phase, electronic energies; reactants and products apart; closed-shell steps only)

C=C(O)SOC.NN(O)COO

| product | reaction energy (kcal/mol) | barrier (kcal/mol) | kind |
|---|---|---|---|
| COSC(C)(O)ON(N)COO | -18.5 ± 0.8 | 50.5 ± 0.8 | addition |

C[Si](C)(C)O/C=C/N

| product | reaction energy (kcal/mol) | barrier (kcal/mol) | kind |
|---|---|---|---|
| C[Si](C)(C)O/[C-]=C/[NH3+] | +59.2 ± 0.6 | 63.6 ± 0.6 | [1,3] hydrogen shift |
| C[Si](C)(C)OCC=N | -3.4 ± 0.6 | 64.9 ± 0.6 | [1,3] hydrogen shift |
| C[SiH](C)C.NC=C=O | +52.3 ± 0.6 | 74.0 ± 0.6 |  |
| C#CN.C[Si](C)(C)O | +28.2 ± 0.6 | 77.9 ± 0.6 |  |

C#CCC=O.C=C=NC[SiH3]

| product | reaction energy (kcal/mol) | barrier (kcal/mol) | kind |
|---|---|---|---|
| C#C/C=C\O/C(C)=N\C[SiH3] | -25.9 ± 0.7 | 24.2 ± 0.7 | addition |
| C=C(C=C=CC=O)NC[SiH3] | -37.8 ± 0.7 | 32.6 ± 0.7 | addition |
| C/C(C=C=CC=O)=N/C[SiH3] | -41.5 ± 0.7 | 32.9 ± 0.7 | addition |
| C/C(C=C=CC=O)=N\C[SiH3] | -42.6 ± 0.7 | 36.1 ± 0.7 | addition |
| O=CC=C=CC/C=N\C[SiH3] | -33.6 ± 0.7 | 41.0 ± 0.7 | addition |

FC#CC12NN1CO2

| product | reaction energy (kcal/mol) | barrier (kcal/mol) | kind |
|---|---|---|---|
| C=NNC(=O)C#CF | -46.7 ± 0.6 | 22.4 ± 0.6 |  |
| FC#CC1=[NH+][N-]CO1 | -14.8 ± 0.6 | 31.2 ± 2.1 | ring opening |
| C=O.FC#CC1=NN1 | +18.8 ± 0.6 | 49.6 ± 0.6 | retro-[2+2] cycloaddition |

C=CC(N)OCl.CC(O)CNN

| product | reaction energy (kcal/mol) | barrier (kcal/mol) | kind |
|---|---|---|---|
| C[C@@H](O)CNNCC[C@@H](N)OCl | -20.6 ± 0.8 | 47.1 ± 0.9 | addition |
| C[C@@H]([C@@H](N)OCl)[C@](C)(O)CNN | -26.4 ± 0.8 | 83.9 ± 0.9 | addition |
| C[C@@H]([C@@H](NN)[C@@H](C)O)[C@@H](N)OCl | -27.9 ± 0.8 | 85.4 ± 0.8 | addition |

C=C=C(C)C(C)C(=N)Cl

| product | reaction energy (kcal/mol) | barrier (kcal/mol) | kind |
|---|---|---|---|
| C=C=C(C)C(C)C#N.Cl | +4.7 ± 0.6 | 39.9 ± 0.6 | loss of hydrogen chloride |
| CC#CCN/C(Cl)=C\C | +15.2 ± 0.6 | 43.5 ± 0.6 | [3,3] sigmatropic shift |
| C=C=C(C)C(C)=C=N.Cl | +26.9 ± 0.7 | 48.3 ± 0.6 | loss of hydrogen chloride |
| C#C[C@@]1(C)[C@@H](C)[C@]1(N)Cl | +16.2 ± 0.6 | 48.8 ± 0.6 |  |
| C=C1C(=C)[C@@](N)(Cl)[C@@H]1C | -1.1 ± 0.6 | 61.0 ± 2.1 |  |
| C/C=C(\N)Cl.C=C=C=C | +42.8 ± 0.7 | 66.0 ± 0.6 |  |

C#C[C@@H](CC)[C@](C)(F)N=N

| product | reaction energy (kcal/mol) | barrier (kcal/mol) | kind |
|---|---|---|---|
| CCC=C=CN/N=C(/C)F | -5.8 ± 0.7 | 36.6 ± 0.7 | [3,3] sigmatropic shift |
| C#C/C=C/C.C/C(F)=N/N | +11.4 ± 0.7 | 54.2 ± 0.7 |  |
| C=C.C=C=CC(C)(F)N=N | +27.0 ± 0.7 | 61.4 ± 0.7 | loss of ethylene |
| C=C(F)N=N.C=C=CCC | +29.2 ± 0.7 | 65.3 ± 0.7 |  |

C/N=C(\F)CC(C)(C)Cl

| product | reaction energy (kcal/mol) | barrier (kcal/mol) | kind |
|---|---|---|---|
| C/N=C(\F)C=C(C)C.Cl | +18.1 ± 0.6 | 52.8 ± 0.6 | loss of hydrogen chloride |
| C=C(C)C/C(F)=N/C.Cl | +20.4 ± 0.6 | 53.0 ± 0.6 | loss of hydrogen chloride |
| CN/C(F)=C/C(C)(C)Cl | +10.9 ± 0.6 | 67.1 ± 0.6 | [1,3] hydrogen shift |
| C/N=C(\F)C(C)(C)CCl | +1.6 ± 0.6 | 73.8 ± 0.6 |  |

CC1=CC1CN.[SiH3][C@@H]1C2=C[C@@H]21

| product | reaction energy (kcal/mol) | barrier (kcal/mol) | kind |
|---|---|---|---|
| C[C@@]12[C@@H](CN)[C@@H]1[C@]21C=C[C@@H]1[SiH3] | -76.8 ± 0.8 | 2.2 ± 0.8 |  |

CC(=C=O)C(=O)C(C)(C)O

| product | reaction energy (kcal/mol) | barrier (kcal/mol) | kind |
|---|---|---|---|
| CC1=C(O)OC(C)(C)C1=O | -15.8 ± 0.4 | 36.1 ± 0.5 |  |
| CC1C(=O)OC(C)(C)C1=O | -23.5 ± 0.4 | 44.4 ± 0.4 |  |
| CC(C)(O)/C(O)=C1/CC1=O | +40.6 ± 0.4 | 60.5 ± 0.4 |  |
| CC(=C=O)C=O.CC(C)=O | +17.4 ± 0.4 | 69.3 ± 0.4 | loss of acetone |
| CC1=C(O)CC(C)(O)C1=O | -14.0 ± 0.4 | 70.1 ± 0.5 |  |
| C=C(C)C(=O)C(C)=C=O.O | +19.0 ± 0.4 | 70.8 ± 0.4 | loss of water |
| CC(C)(O)C1=C(C=O)CO1 | +28.8 ± 0.4 | 84.8 ± 0.5 |  |

C[Si](C)(C)O/C=C\S(C)(=O)=O

| product | reaction energy (kcal/mol) | barrier (kcal/mol) | kind |
|---|---|---|---|
| C[Si](C)(C)OS(C)(=O)=CC=O | +17.3 ± 0.8 | 25.5 ± 0.8 | [1,5] shift of a group |
| C=S(=O)(O)/C=C\O[Si](C)(C)C | +48.4 ± 0.8 | 63.5 ± 0.8 | [1,3] hydrogen shift |

C\C=N/C=N\C(CC)=C1\CN1

| product | reaction energy (kcal/mol) | barrier (kcal/mol) | kind |
|---|---|---|---|
| CCC1=NC=N[C@@H](C)[C@]12CN2 | -34.4 ± 0.8 | 25.6 ± 0.8 | ring closure (ring of 6) |
| CC[C@@]1(C2=NC2)N=CN[C@H]1C | -23.3 ± 0.8 | 32.4 ± 0.8 |  |
| C=C1NC(/N=C\C)N=C1CC | -44.8 ± 0.8 | 32.9 ± 2.1 | [1,5] shift of a group |